Calculated reactions, lowest barriers found (gas phase, no zero-point energy; reactants and products apart; from a machine-learned potential)

**C1CC12ONS2.S=NC#CS**

| product | barrier (kJ/mol) | reaction energy (kJ/mol) | kind |
|---|---|---|---|
| S=[N+]=C=C(S)NOC1([S-])CC1 | -4 ± 9 | -172 ± 9 |  |
| [NH-]O/C1=[S+]/C(S)=C=NSCC1 | 76 ± 9 | -242 ± 9 |  |

**CC=C(O)O.FC1=CCN=N1**

| product | barrier (kJ/mol) | reaction energy (kJ/mol) | kind |
|---|---|---|---|
| CC(C(=O)O)N1NCC=C1F | 51 ± 3 | -130 ± 3 | addition |
| C[C@@H](C(=O)O)[C@]1(F)CCN=N1 | 79 ± 3 | -210 ± 3 | addition |
| C[C@@H]1N2C[C@H](C(F)=N2)C1(O)O | 108 ± 3 | -105 ± 3 | [4+2] cycloaddition |

**CC/C=C(/CN)ONC**

| product | barrier (kJ/mol) | reaction energy (kJ/mol) | kind |
|---|---|---|---|
| C=N.CCCC(=O)CN | 105 ± 3 | -130 ± 3 |  |